Computed barriers and reaction energies (gas phase, electronic energies; products apart; from a machine-learned potential, ±0.7 kcal/mol)

C=C(N)C/C(C)=C\[CH:1]([OH:2])[OH:3]>>C=C(N)C/C(C)=C\[CH:1]=[O:3].[OH2:2]
broken C1–O2, O3–H4; formed O2–H4
barrier 45.2 kcal/mol, reaction energy 9.6 kcal/mol